[1,3] hydrogen shift: 6 computed examples (gas phase, no zero-point energy; closed-shell steps only; from a machine-learned potential, ±3 kJ/mol)

(reaction energy; kJ/mol)
C=C=C(F)/C(O)=C/CC>>C=C=C(F)C(=O)CCC  -35
C=CNN(CF)C(S)NC>>C=CNN(CF)C([S-])[NH2+]C  50
N/C([O-])=N\CCF>>[NH-]/C(O)=N\CCF  41
C/C=C(\N)NCCC>>C/C=C(\[NH3+])[N-]CCC  184
NOCC1=C(Br)P1>>NOCC1P=C1Br  -30
C=CC(Cl)(C(C)=N)/C(O)=C/C>>C=CC(Cl)(C(C)=N)C(=O)CC  -39